Isomers by computed energy, kJ/mol (electronic energies, gas phase; best shapes found; machine-learned potential, ±3 kJ/mol)

| isomer | energy |
|---|---|
| CC(O)=C=C1S[SiH2]N=C1C | 0 |
| CC(=O)C#C/C(C)=N\[SiH2]S | 56 |
| CC(=O)C1=C2S[SiH2]NC21C | 103 |
| C=C(O)C#CS[SiH2]/N=C/C | 119 |
| C=C=N[SiH2]SC#CC(C)O | 144 |

---

| isomer | energy |
|---|---|
| CC(=O)SCN(O)C(C)Cl | 0 |
| C[C@@H](Cl)N1CS[C@@](C)(O)O1 | 9 |
| CC(=S)OCN(O)C(C)Cl | 46 |

---

| isomer | energy |
|---|---|
| COc1ccn[nH]1 | 0 |
| COc1cn[nH]c1 | 18 |
| COC1=CC/1=N/N | 316 |
| COC1=CC1N=N | 322 |
| CO[C]/C=C/N=N | 352 |

---

| isomer | energy |
|---|---|
| N=C=C1CCC(=O)C1=O | 0 |
| O=C1CCc2cnoc21 | 25 |
| OC1=CCc2cnoc21 | 75 |
| O=C=CCc1cnoc1 | 92 |
| OC1=c2oncc2=CC1 | 134 |
| C/C=c1/cnoc1=C=O | 184 |
| O=C1C[C@@H]2[C@H]3C=NO[C@]132 | 206 |

---

| isomer | energy |
|---|---|
| O=C1CCOC1(O)CB(O)O | 0 |
| O=C(CCO)C(=O)CB(O)O | 17 |
| O=C(CB(O)O)/C(O)=C/CO | 42 |

---

| isomer | energy |
|---|---|
| C=C=C(C)C1=CN=CCO1 | 0 |
| C=C1C(C)=C2OCC=NC12 | 12 |
| C=C1[C@@]2(C)[C@H]3N=CCO[C@]132 | 126 |